Calculated reaction energies (gas phase, no zero-point energy; products apart; from a machine-learned potential, ±0.7 kcal/mol)

reactant: COB(C=O)[CH:1](C)C(C)=[NH:2]
product: COB(C=O)/[C:1](C)=C(/C)[NH2:2]
bonds: broken C1–H3; formed N2–H3
reaction energy: -2.8 kcal/mol

reactant: COB(C=O)C(C)[C:1]([CH3:2])=[NH:3]
product: COB(C=O)C(C)[C:1]#[N:3].[CH4:2]
bonds: broken C1–C2, N3–H4; formed C2–H4
reaction energy: 3.8 kcal/mol